Calculated relative energies of isomers, kcal/mol (gas phase, electronic energies; best shapes found)

CC/C(C#N)=C(/C)S < C/C(S)=C1\[C]NCC1 < C=C(S)C1(CC)C=N1
0.0, 35.8 ± 0.6, 47.7 ± 0.6

CC(CC=O)C(N)=O < CC(CC=O)C(=N)O < CC1CCONC1=O < CC1CCON=C1O < CC1=C(O)NOCC1
0.0, 13.6 ± 0.6, 41.5 ± 0.6, 46.4 ± 0.6, 59.1 ± 0.6

N/C([BH2-]C(C=[NH2+])C(=O)O)=N/O < N[C]C([BH2-]/C([NH3+])=N\O)C(=O)O < N/C([BH2-]C1C(=[NH2+])C1(O)O)=N/O
0.0, 42.2 ± 0.8, 57.6 ± 0.8

CC(S)C#N < CC1SC1=N < CC1N=C1S
0.0, 16.4 ± 0.3, 33.8 ± 0.4